Isomers by computed energy, eV (gas phase, electronic energies; best shapes found; machine-learned potential, ±0.03 eV)

CC1=CCS[SiH2]C1C  0.00
CC1=CCSC1(C)[SiH3]  0.85
C[C@]12CCS[C@@]1(C)[SiH2]2  1.41
C/C([SiH3])=C(C)/C=C\S  1.71
C=C([SiH3])/C(C)=C\CS  1.74
C/C([SiH3])=C(\C)CC=S  1.76
CC(=[SiH2])/C(C)=C\CS  2.51

CO[C@]1(ON)N=CN[C@H]1O  0.00
COC(C=O)(/N=C\N)ON  0.43
COC(C=O)(NC=N)ON  0.63

C[PH]#[N+]/C(N)=C(/[O-])CS  0.00
CPNC(=N)C(=O)CS  0.00
CPN1C(=N)C1(O)CS  1.75

O[C@H]1C[C@H]2C[C@H]2CN1  0.00
O[C@H]1CCC[C@H]2CN21  0.24
NC[C@@H]1C[C@@H]1CC=O  0.41